Ring opening: 12 computed examples (electronic energies, gas phase; closed-shell steps only; from a machine-learned potential)

(reaction energy, barrier; kcal/mol)
CC([SiH3])C1=COC1>>C=C(C=O)C(C)[SiH3]  -29 ± 1  29 ± 1
CC1=C(C#N)C=C=CO1>>C#C/C=C(/C#N)C(C)=O  -18 ± 1  12 ± 1
OCNC1CN=C1Br>>C=N/C(Br)=C/NCO  -11 ± 1  28 ± 1
CPC1NCS1>>CP/C=[NH+]\C[S-]  17 ± 1  28 ± 1
CO[C@]1(C)SC[C@@H]1S>>C/[O+]=C(\C)C(S)C[S-]  46 ± 2  59 ± 2
O[C@H]1C=C2CN[C@H]21>>O/C=C\C1=CNC1  -37 ± 1  32 ± 1
O=N[C@]12C[C@H]1C2=S>>O=[N+]=C1CC=C1[S-]  0 ± 2  15 ± 2
C=C1[C]N=CC1C>>C=C=C=N/C=C/C  -26 ± 2  20 ± 2
C=CC1(F)CN1>>C=C[C-](F)[NH+]=C  18 ± 1  43 ± 1
N[C@](O)(Cl)[C@]1(Cl)N=CN1O>>NC(O)(Cl)/C(Cl)=N\C=N\O  -17 ± 1  12 ± 1
C#CN1C/C1=C1\OC1=C>>C#C[N+]1=C(C([O-])=C=C)C1  14 ± 2  30 ± 2
C[C@H]1OC=C2S[C@H]21>>CC1C=C([S-])C=[O+]1  -17 ± 2  9 ± 1